Hydrogen shift, calculated barrier and reaction energy (gas phase, electronic energies; closed-shell steps only; ±0.6 kcal/mol)

barrier, reaction energy in kcal/mol
CCC1[BH2-][NH+]=C(C)O1 → CC[C@H]1BN[C@H](C)O1: 46, -9
CC1CN=CNN1C → CC1C=N[CH-][NH2+]N1C: 66, 60
CN1CC[C@H]2CC[C@@]2(N)O1 → C[NH+]1C[CH-]C2CCC2(N)O1: 74, 70
C[C@H]1C[C@@H]2C=C2O1 → CC1=[O+][C-]2CC2C1: 50, 12
CC1=NCOB1 → CC1=NC=[O+][BH2-]1: 75, 22